Substituent effects on [R]CC(=O)CC(O)Cl, computed (gas phase, no zero-point energy; products apart; lowest routes found; ±0.7 kcal/mol)

R = isopropenyl: C=C(C)CC(=O)CC(O)Cl → C=C(C)CC(=C)O.O=CCl

barrier, reaction energy (kcal/mol)
R = carboxymethyl, 36.1, +21.3
R = dimethylamino, 39.3, +21.8
R = amino, 40.1, +22.3
R = cyano, 40.1, +21.3
R = isopropenyl, 39.1, +25.0
R = dimethylphosphino, 40.7, +26.6